Easiest calculated reactions found for CS(=O)/C=C/O, by partner (electronic energies, gas phase; relative to separate molecules; products apart, ions in contact; machine-learned potential, ±3 kJ/mol)

| partner | products | barrier (kJ/mol) | reaction energy (kJ/mol) |
|---|---|---|---|
| hydrazine | CS(=O)/C=C/[O-].N[NH3+] | 32 | -16 |
| nitrone | CN1CC(S(C)=O)C(O)O1 | 39 | -152 |
| boron trifluoride | CS(=O)/C=C/OB(F)F.F | 99 | 22 |
| 2-methoxybutadiene | C=CC1(OC)CC(O)[CH-][S+](C)O1 | 146 | 18 |
| aniline | CS(=O)C1C(O)C2C=CC1(N)C=C2 | 149 | 15 |
| phenol | CS(=O)C1C(O)C2C=CC1(O)C=C2 | 160 | 1 |
| hydrogen sulfide | CS(=O)CC(O)S | 173 | -85 |